Lowest calculated barriers found (electronic energies, gas phase; closed-shell steps only; ±0.05 eV)

reaction, reaction energy, barrier (eV)
FC(F)(F)c1ccc(-c2ccn[nH]2)cc1>>FC(F)(F)C1=CC/C(=C2/C=CN=N2)C=C1  2.11  3.02